Computed reactions, easiest found (gas phase, electronic energies; relative to separate molecules; products apart, ions in contact; closed-shell steps only; machine-learned potential)

**CC/C(CC(C)F)=N/C**
1. C/C=C/C(CC)=N\C.F; barrier 60.8 ± 0.6 kcal/mol, ΔE 11.5 ± 0.6 kcal/mol
2. C/C=C(\CC(C)F)NC; barrier 63.0 ± 0.6 kcal/mol, ΔE 2.2 ± 0.6 kcal/mol
3. C=C(CC)NC.C=CF; barrier 67.8 ± 0.6 kcal/mol, ΔE 29.3 ± 0.6 kcal/mol
4. C/N=C\[C@@H](C)C[C@@H](C)F; barrier 136.1 ± 0.6 kcal/mol, ΔE 3.2 ± 0.6 kcal/mol

---

**CC=C=C(F)S.COC1CCO1**
1. C/C=C1/OCC[C@@H](OC)[C@]1(F)S; barrier 50.7 ± 0.8 kcal/mol, ΔE -52.2 ± 0.9 kcal/mol

---

**O=C(Br)CNO.O=CNC(=S)S**
1. O=CNC(=S)SC(O)(Br)CNO; barrier 16.4 ± 0.8 kcal/mol, ΔE -4.5 ± 0.9 kcal/mol

---

**FP(F)C1=COC1**
1. C=C(C=O)P(F)F; barrier 27.2 ± 0.5 kcal/mol, ΔE -21.2 ± 0.5 kcal/mol
2. F/P=C1\COC1F; barrier 64.3 ± 0.5 kcal/mol, ΔE 26.4 ± 0.5 kcal/mol
3. FP(F)C1C=[O+][CH-]1; barrier 67.3 ± 0.5 kcal/mol, ΔE 43.6 ± 0.5 kcal/mol
4. C#CP(F)F.C=O; barrier 78.9 ± 0.5 kcal/mol, ΔE 22.4 ± 0.5 kcal/mol
5. FP1[C@@H]2OC[C@@]21F; barrier 87.2 ± 2.1 kcal/mol, ΔE 42.8 ± 0.5 kcal/mol

---

**C=C/N=C/N=O.O=CC1CCC1**
1. C=CN=C=NOC(O)C1CCC1; barrier 36.0 ± 2.2 kcal/mol, ΔE -21.7 ± 2.2 kcal/mol
2. C/C=N/C=[N+]=O.[O-]C=C1CCC1; barrier 40.3 ± 2.2 kcal/mol, ΔE 17.6 ± 2.2 kcal/mol

---

**C=C(C)C(N)(CF)CP**
1. C=C(C)C([NH3+])([CH-]F)CP; barrier 72.8 ± 0.6 kcal/mol, ΔE 66.1 ± 0.6 kcal/mol
2. C=C(C)C1(N)CPC1.F; barrier 75.4 ± 0.6 kcal/mol, ΔE 5.1 ± 0.6 kcal/mol
3. CC1(C)PCC1(N)CF; barrier 78.3 ± 0.6 kcal/mol, ΔE -9.3 ± 0.6 kcal/mol
4. C=C(C)C(=N)CF.CP; barrier 94.4 ± 0.6 kcal/mol, ΔE 15.2 ± 0.6 kcal/mol

---

**N=CC1(O)CNOP1**
1. N=CC(=O)C[NH2+]P[O-]; barrier 39.1 ± 0.6 kcal/mol, ΔE -27.7 ± 0.6 kcal/mol
2. C=NOP/C(O)=C\N; barrier 40.8 ± 0.6 kcal/mol, ΔE 7.8 ± 0.6 kcal/mol
3. N=CC1=PONC1.O; barrier 50.7 ± 0.6 kcal/mol, ΔE 4.4 ± 0.6 kcal/mol
4. OC12CNOP1NC2; barrier 64.5 ± 0.6 kcal/mol, ΔE -12.7 ± 0.6 kcal/mol
5. N=CC1=CNOP1.O; barrier 68.4 ± 0.6 kcal/mol, ΔE 8.8 ± 0.6 kcal/mol

---

**C#C/C(P)=C/C.[C-]#[N+]CC(=O)F**
1. C#CC(=P)C(C)/C=N\CC(=O)F; barrier 31.8 ± 0.8 kcal/mol, ΔE -24.6 ± 0.9 kcal/mol
2. [CH]N(CC(=O)F)C(C)C(=P)C#C; barrier 32.6 ± 0.9 kcal/mol, ΔE 15.8 ± 0.9 kcal/mol
3. C=C(C#[N+]/C=C(\[O-])F)/C(P)=C/C; barrier 35.4 ± 0.8 kcal/mol, ΔE -25.2 ± 0.8 kcal/mol
4. C#CC(P)(C#[N+]/C=C(\[O-])F)CC; barrier 37.8 ± 0.8 kcal/mol, ΔE -2.3 ± 0.8 kcal/mol